Computed reactant, transition state and product (gas phase, no zero-point energy; from a machine-learned potential, ±0.7 kcal/mol)

CSC(F)(Br)c1cc[nH]c1 → CSC(F)(Br)C1=CC=NC1 ([1,5] hydrogen shift)

17
reactant, positions in Å
C 0.729 -1.251 -3.028
S -0.420 -0.860 -1.701
C 0.685 -0.141 -0.494
F 1.655 -1.034 -0.128
Br 1.692 1.400 -1.243
C -0.088 0.279 0.697
C 0.194 -0.085 2.042
C -0.769 0.501 2.823
N -1.611 1.200 1.999
C -1.212 1.073 0.703
H 1.527 -1.888 -2.657
H 0.150 -1.793 -3.773
H 1.137 -0.344 -3.464
H 1.004 -0.707 2.377
H -0.923 0.473 3.885
H -2.407 1.728 2.301
H -1.730 1.559 -0.103

17
transition state, 50 kcal/mol above the reactant
C 0.515 -1.351 -2.945
S -0.546 -0.852 -1.581
C 0.658 -0.155 -0.461
F 1.592 -1.087 -0.099
Br 1.701 1.306 -1.295
C -0.034 0.362 0.746
C 0.275 0.064 2.072
C -0.647 0.740 2.866
N -1.491 1.509 2.139
C -1.132 1.235 0.766
H 1.297 -2.015 -2.591
H -0.129 -1.885 -3.638
H 0.941 -0.480 -3.435
H 1.054 -0.599 2.406
H -0.765 0.686 3.935
H -2.165 0.759 1.364
H -1.509 1.875 -0.014

17
product, +15 kcal/mol relative to the reactant
C 0.392 -1.528 -2.837
S -0.633 -0.976 -1.466
C 0.602 -0.202 -0.431
F 1.588 -1.088 -0.100
Br 1.536 1.277 -1.360
C -0.036 0.344 0.788
C 0.316 0.095 2.060
C -0.609 0.872 2.888
N -1.473 1.551 2.216
C -1.205 1.281 0.810
H 1.171 -2.196 -2.483
H -0.275 -2.069 -3.504
H 0.820 -0.675 -3.357
H 1.115 -0.538 2.406
H -0.597 0.900 3.970
H -2.096 0.845 0.352
H -1.001 2.217 0.286

Bond lengths, start to saddle to product (Å; atoms in order): N9–H16 1.00, 1.27, 2.09; C10–H16 2.10, 1.29, 1.09


CC[C@H]1CN2C[C@H]2[C@@H]1[SiH3] → CC[C@H]1CN=C(C)[C@@H]1[SiH3]

24
reactant, positions in Å
C -2.165 0.911 -0.833
C -1.447 1.159 0.489
C -0.260 0.242 0.776
C -0.614 -1.227 1.022
N 0.648 -1.980 0.887
C 0.922 -2.412 -0.488
C 1.526 -1.161 0.016
C 0.827 0.152 -0.321
Si 1.972 1.631 -0.362
H -1.525 1.130 -1.687
H -3.041 1.552 -0.911
H -2.504 -0.121 -0.925
H -1.109 2.197 0.518
H -2.160 1.052 1.311
H 0.224 0.600 1.691
H -1.356 -1.579 0.302
H -1.014 -1.384 2.022
H 1.514 -3.313 -0.574
H 0.119 -2.314 -1.209
H 2.570 -1.155 0.298
H 0.345 0.063 -1.299
H 3.048 1.446 -1.357
H 2.580 1.806 0.974
H 1.216 2.853 -0.706

24
transition state, 53 kcal/mol above the reactant
C -2.249 1.230 -0.706
C -1.427 1.368 0.570
C -0.400 0.262 0.811
C -0.993 -1.120 1.118
N 0.008 -2.116 0.800
C 1.859 -2.244 -0.884
C 0.962 -1.499 -0.001
C 0.550 -0.062 -0.352
Si 1.953 1.160 -0.551
H -1.633 1.350 -1.596
H -3.023 1.995 -0.740
H -2.743 0.260 -0.770
H -0.915 2.332 0.558
H -2.099 1.394 1.432
H 0.206 0.549 1.678
H -1.867 -1.309 0.478
H -1.326 -1.224 2.151
H 2.712 -1.716 -1.284
H 1.924 -3.318 -0.775
H 1.831 -1.506 0.748
H -0.015 -0.119 -1.289
H 2.822 0.818 -1.695
H 2.761 1.142 0.687
H 1.420 2.522 -0.758

24
product, -27 kcal/mol relative to the reactant
C -2.295 1.138 -0.886
C -1.538 1.405 0.409
C -0.503 0.351 0.795
C -1.069 -1.043 1.119
N -0.048 -2.021 0.733
C 1.959 -2.180 -0.620
C 0.815 -1.443 -0.009
C 0.577 0.034 -0.261
Si 2.087 1.136 -0.125
H -1.640 1.183 -1.755
H -3.073 1.888 -1.028
H -2.778 0.161 -0.883
H -1.043 2.377 0.338
H -2.253 1.491 1.231
H 0.003 0.707 1.699
H -1.975 -1.263 0.550
H -1.314 -1.158 2.174
H 1.943 -2.067 -1.706
H 1.902 -3.233 -0.364
H 2.910 -1.775 -0.270
H 0.180 0.136 -1.278
H 3.065 0.858 -1.195
H 2.729 0.916 1.188
H 1.671 2.550 -0.222

Changing bonds at start, saddle and product (Å; atoms numbered as listed): N5–C6 1.47, 2.50, 2.43; C7–H20 1.08, 1.15, 2.14; C6–H20 2.22, 1.79, 1.09